Calculated reaction path (gas phase, electronic energies; ±0.6 kcal/mol)

C=C(CO)N(C)C#N → C=C1COC(=N)N1C

Reactant (Å):
C 0.54 -0.95 1.51
C 0.05 -0.02 0.68
C -0.72 1.18 1.17
O -2.07 1.18 0.75
N 0.20 -0.11 -0.71
C 0.83 -1.27 -1.32
C -0.23 0.88 -1.49
N -0.63 1.75 -2.14
H 0.37 -0.85 2.57
H 1.11 -1.80 1.17
H -0.72 1.15 2.26
H -0.21 2.09 0.86
H -2.12 1.58 -0.12
H 1.88 -1.33 -1.05
H 0.75 -1.18 -2.40
H 0.32 -2.18 -1.00

Transition state (Å), 59.1 kcal/mol above it:
C 0.69 -1.03 1.59
C -0.02 -0.21 0.82
C -0.77 1.03 1.26
O -1.69 1.27 0.21
N -0.13 -0.32 -0.57
C 0.81 -1.09 -1.36
C -0.78 0.73 -1.15
N -0.96 1.57 -2.00
H 0.71 -0.86 2.66
H 1.26 -1.86 1.20
H -1.29 0.88 2.20
H -0.07 1.87 1.36
H -1.52 2.00 -0.79
H 1.83 -0.81 -1.13
H 0.61 -0.91 -2.41
H 0.68 -2.15 -1.15

Product (Å), at -19.8 kcal/mol:
C 0.91 -1.04 1.62
C 0.15 -0.18 0.93
C -0.76 0.89 1.47
O -1.33 1.50 0.30
N 0.04 -0.09 -0.44
C 0.74 -0.93 -1.37
C -0.84 0.90 -0.82
N -1.13 1.19 -2.01
H 0.91 -1.00 2.70
H 1.53 -1.77 1.13
H -1.57 0.48 2.07
H -0.23 1.64 2.03
H -1.79 1.95 -2.04
H 1.81 -0.81 -1.26
H 0.43 -0.64 -2.37
H 0.48 -1.98 -1.21

Bond lengths, start to saddle to product (Å; atoms in order): O4-H13 0.96, 1.25, 2.43; O4-C7 2.91, 1.72, 1.36; N8-H13 2.51, 1.40, 1.01


CC1(O)CNOC(=O)O1 → CC(=O)CNOC(=O)O

Reactant (Å):
C 0.43 1.36 -1.24
C 0.32 0.20 -0.28
O 1.48 -0.59 -0.27
C -0.82 -0.74 -0.56
N -0.95 -1.70 0.52
O -1.17 -1.00 1.76
C -0.52 0.16 2.01
O -0.60 0.65 3.09
O 0.15 0.78 1.02
H 1.26 2.00 -0.95
H 0.60 0.99 -2.25
H -0.48 1.95 -1.22
H 2.22 -0.04 -0.01
H -0.63 -1.30 -1.47
H -1.76 -0.20 -0.65
H -0.04 -2.15 0.65

Transition state (Å), 38.6 kcal/mol above it:
C 0.44 1.27 -1.51
C 0.44 0.23 -0.45
O 1.55 0.02 0.15
C -0.67 -0.82 -0.50
N -1.01 -1.57 0.69
O -1.49 -0.65 1.70
C -0.43 0.27 1.80
O 0.61 -0.14 2.37
O -0.54 1.29 1.09
H 1.15 2.05 -1.26
H 0.74 0.80 -2.45
H -0.55 1.69 -1.63
H 1.36 -0.21 1.18
H -0.34 -1.55 -1.25
H -1.57 -0.34 -0.87
H -0.18 -2.00 1.11

Product (Å), at 0.3 kcal/mol:
C 0.21 0.66 -2.61
C 0.55 0.09 -1.27
O 1.60 0.30 -0.70
C -0.48 -0.83 -0.62
N -0.31 -0.98 0.81
O -0.72 0.33 1.30
C -0.46 0.57 2.59
O 0.34 -0.37 3.14
O -0.88 1.53 3.16
H 1.08 1.15 -3.04
H -0.17 -0.11 -3.27
H -0.59 1.40 -2.48
H 0.48 -0.08 4.05
H -0.36 -1.83 -1.06
H -1.49 -0.50 -0.83
H 0.70 -0.99 0.98

Changing bonds at start, saddle and product (Å; atoms numbered as listed): C2-O9 1.44, 2.11, 4.87; O3-H13 0.96, 1.08, 4.90; O8-H13 4.25, 1.41, 0.96


C#CCC1=CCCC1C(N)=O → C=C1C[C@]12C=CC[C@@H]2C(N)=O

Reactant (Å):
C -0.22 0.27 -1.97
C -0.44 0.42 -0.67
C 0.86 0.38 0.12
C 1.86 -0.16 -0.91
C 1.24 0.11 -2.29
C -1.78 0.71 -0.04
C -2.28 -0.37 0.81
C -2.69 -1.27 1.50
C 0.80 -0.49 1.36
N 0.57 0.18 2.53
O 0.97 -1.69 1.33
H -0.99 0.31 -2.73
H 1.10 1.41 0.43
H 1.94 -1.23 -0.75
H 2.85 0.29 -0.79
H 1.43 -0.70 -3.00
H 1.62 1.03 -2.74
H -1.71 1.62 0.56
H -2.51 0.90 -0.83
H -3.03 -2.08 2.10
H 0.32 -0.37 3.33
H 0.25 1.13 2.50

Transition state (Å), 55.2 kcal/mol above it:
C -0.30 0.61 -1.79
C -0.41 0.95 -0.46
C 0.90 0.56 0.25
C 1.64 -0.32 -0.79
C 0.65 -0.42 -1.93
C -1.74 0.90 0.20
C -1.78 -0.58 0.08
C -1.29 -1.63 -0.45
C 0.79 -0.10 1.61
N 0.31 0.72 2.60
O 1.09 -1.26 1.84
H -1.12 0.77 -2.49
H 1.46 1.49 0.42
H 1.89 -1.28 -0.36
H 2.56 0.16 -1.12
H -0.29 -1.35 -1.34
H 0.96 -0.83 -2.89
H -1.80 1.25 1.23
H -2.53 1.36 -0.40
H -1.51 -2.68 -0.37
H 0.36 0.37 3.54
H 0.32 1.71 2.47

Product (Å), at 3.2 kcal/mol:
C -0.20 0.32 -2.00
C -0.49 0.36 -0.55
C 0.89 0.50 0.13
C 1.91 0.17 -0.97
C 1.11 0.23 -2.24
C -1.75 1.05 0.00
C -1.59 -0.41 0.04
C -2.06 -1.59 0.38
C 1.01 -0.42 1.33
N 0.69 0.15 2.52
O 1.31 -1.59 1.23
H -0.99 0.31 -2.74
H 1.01 1.54 0.45
H 2.31 -0.83 -0.81
H 2.75 0.87 -0.97
H -1.47 -2.48 0.21
H 1.55 0.15 -3.22
H -1.65 1.59 0.93
H -2.42 1.49 -0.72
H -3.02 -1.70 0.86
H 0.73 -0.42 3.35
H 0.54 1.13 2.61

Changing bonds at start, saddle and product (Å; atoms numbered as listed): C5-H16 1.09, 1.45, 4.47; C2-C7 2.49, 2.12, 1.47; C8-H16 6.13, 1.37, 1.08